Loss of formaldehyde, calculated (electronic energies, gas phase; closed-shell steps only; ±0.6 kcal/mol)

barrier in kcal/mol
COC(F)C(N)=C=O | C=O.N/C(C=O)=C\F | 57
CCC#CC/N=C\CO | C=NCC#CCC.C=O | 96
C/C(OCO)=C1\CC[SiH2]N1C | C=O.CC(=O)C1CC[SiH2]N1C | 37
OC=C=COCO | C=O.O=C/C=C/O | 27
CNC(C)(C)C(=O)C(C)OC | C/C=C(\O)C(C)(C)NC.C=O | 61
CCC=C=C1COCO1 | C=O.CC/C=C1\CC1=O | 57